Calculated start, saddle point and product (gas phase, no zero-point energy; ±0.6 kcal/mol)

CC(=O)/C=C/C=N\CO → CC(=O)C/C=C\N=C/O ([1,5] hydrogen shift)

Reactant (Å):
C 0.11 -0.45 -0.55
C 0.75 0.20 0.44
C 0.37 0.16 1.87
N -0.78 0.20 2.42
C 0.57 -0.42 -1.97
C 1.80 0.36 -2.33
O -0.07 -1.02 -2.81
C -1.96 0.29 1.58
O -2.43 -1.00 1.24
H -0.77 -1.05 -0.36
H 1.66 0.74 0.22
H 1.22 0.12 2.55
H 2.67 -0.02 -1.80
H 1.69 1.41 -2.07
H 1.97 0.27 -3.40
H -1.78 0.80 0.64
H -2.72 0.83 2.15
H -2.59 -1.47 2.06

Transition state (Å), 34.2 kcal/mol above it:
C -0.07 -0.53 -0.43
C 0.91 -0.34 0.59
C 0.57 0.03 1.89
N -0.64 0.50 2.19
C 0.22 -0.14 -1.85
C 1.35 0.83 -2.12
O -0.46 -0.59 -2.74
C -1.67 0.11 1.40
O -1.97 -1.25 1.27
H -0.73 -1.39 -0.37
H 1.94 -0.14 0.31
H 1.36 0.27 2.59
H 2.31 0.35 -1.90
H 1.27 1.70 -1.48
H 1.32 1.12 -3.16
H -1.09 0.24 0.16
H -2.56 0.73 1.45
H -2.33 -1.54 2.11

Product (Å), at -9.8 kcal/mol:
C -0.18 -0.68 -0.72
C 0.86 -0.68 0.36
C 0.75 -0.08 1.54
N -0.32 0.74 1.97
C 0.36 -0.18 -2.04
C 0.98 1.19 -2.05
O 0.31 -0.86 -3.04
C -1.47 0.26 2.16
O -1.79 -1.05 1.99
H -0.59 -1.68 -0.87
H 1.78 -1.21 0.15
H 1.57 -0.11 2.25
H 1.95 1.15 -1.55
H 0.37 1.89 -1.47
H 1.11 1.54 -3.07
H -1.00 -0.02 -0.43
H -2.27 0.91 2.49
H -2.71 -1.18 2.24

Bond lengths, start to saddle to product (Å; atoms in order): C8-H16 1.09, 1.37, 2.64; C1-H16 2.57, 1.41, 1.09


CC/C(N)=N/C(N)O → CCC(=N)/N=C/N.O (loss of water)

Reactant (Å):
C 0.67 -1.84 -1.91
C 0.62 -1.84 -0.39
C -0.07 -0.62 0.15
N -1.45 -0.65 0.11
N 0.64 0.35 0.61
C -0.06 1.47 1.15
N 0.90 2.36 1.71
O -0.86 2.05 0.09
H 1.17 -2.73 -2.28
H -0.33 -1.82 -2.35
H 1.21 -0.97 -2.27
H 1.62 -1.86 0.03
H 0.09 -2.73 -0.03
H -1.86 -1.38 -0.42
H -1.89 0.25 0.02
H -0.75 1.16 1.95
H 1.60 2.60 1.02
H 0.48 3.21 2.07
H -1.20 2.89 0.41

Transition state (Å), 22.4 kcal/mol above it:
C 0.86 -1.84 -1.82
C 0.60 -1.90 -0.32
C -0.06 -0.64 0.16
N -1.37 -0.49 0.10
N 0.73 0.35 0.55
C 0.18 1.36 1.22
N 0.91 2.48 1.39
O -1.41 1.95 0.07
H 1.34 -2.75 -2.17
H -0.07 -1.72 -2.38
H 1.50 -0.99 -2.06
H 1.53 -2.02 0.22
H -0.05 -2.75 -0.09
H -1.89 -1.25 -0.31
H -1.65 0.65 0.07
H -0.55 1.15 2.00
H 1.53 2.68 0.62
H 0.44 3.27 1.77
H -2.04 2.39 0.64

Product (Å), at -2.4 kcal/mol:
C 1.12 -1.94 -1.73
C 0.55 -1.96 -0.32
C -0.10 -0.65 0.03
N -1.36 -0.47 0.19
N 0.80 0.42 0.10
C 0.52 1.34 0.95
N 1.26 2.46 1.06
O -2.40 2.13 0.78
H 1.60 -2.89 -1.96
H 0.33 -1.78 -2.46
H 1.85 -1.15 -1.84
H 1.36 -2.14 0.40
H -0.18 -2.76 -0.21
H -1.85 -1.36 0.09
H -2.18 1.22 0.51
H -0.31 1.27 1.65
H 1.93 2.65 0.33
H 0.90 3.22 1.59
H -3.30 2.28 0.49

Bond lengths, start to saddle to product (Å; atoms in order): N4-H15 1.01, 1.18, 1.91; C6-O8 1.45, 2.05, 3.03; O8-H15 2.08, 1.32, 0.98